Loss of ethylene: 10 computed examples (gas phase, electronic energies; products apart; closed-shell steps only)

(reaction energy; kJ/mol)
- CCOC(C)=C=CN → C=C.CC(O)=C=CN: 80 ± 2
- CCOC(O)OC → C=C.COC(O)O: 72 ± 1
- CCN(CC)C(=N)CCF → C=C.CC/N=C(/N)CCF: 88 ± 3
- CCO[C@]1([C@@H]2CON2)CO1 → C=C.O[C@]1([C@@H]2CON2)CO1: 71 ± 3
- CCOCO/C(N)=N/SC → C=C.CS/N=C(\N)OCO: 78 ± 3
- CC[C@]1([C@@H](C)F)C=C1N=O → C=C.C[C@@H](F)C1=C[C@H]1N=O: 76 ± 9
- C/C=C1\COCCB1SC → C/C=C1\COB1SC.C=C: 58 ± 3
- CCSC(=C=NO)C=O → C=C.O=CC(=S)/C=N\O: 63 ± 3
- CCSC#CC1(N)CC1 → C=C.NC1(C=C=S)CC1: 65 ± 3
- C=C(Br)C(Br)(CC)NCS → C/C(Br)=C(\Br)NCS.C=C: 110 ± 3